Calculated reactions, lowest barriers found (gas phase, electronic energies; relative to separate molecules)

product, barrier, reaction energy (kcal/mol)

Reactions of ClC1N=N1.O=C=C1OCP1
[O-]/C(=C1\OCP1)[N+]1=NC1Cl	9.9 ± 0.7	-0.8 ± 2.1
O=C(C1=PCO1)N1NC1Cl	13.8 ± 0.7	-41.9 ± 0.7